Isomers, calculated energies in eV (electronic energies, gas phase; best shapes found; from a machine-learned potential, ±0.02 eV)

O=C(O)SP1CO1 < O=CPSC(=O)O < O=C(O)S/P=C/O < O=CPOC(O)=S
0.00, 0.11, 0.23, 0.70